Loss of formaldehyde, calculated (gas phase, no zero-point energy; products apart; closed-shell steps only; machine-learned potential)

(reaction energy, barrier; kJ/mol)
- COC(N)=C=C(S)OCO → C=O.CO/C(N)=C\C(=O)S: -63 ± 3, 71 ± 3
- COOC(=O)CCCl → C=O.O=C(O)CCCl: -209 ± 2, 156 ± 2
- COOC(=O)CCCO → C=O.O=C(O)CCCO: -208 ± 2, 158 ± 2
- CC(C)=C(Cl)N(S)CO → C=O.CC(C)/C(Cl)=N/S: 36 ± 3, 170 ± 3
- COC(C)(C#CO)CO → C=O.CC(=C=CO)CO: 13 ± 2, 182 ± 2
- O=NC(O)(CO)C(=O)Cl → C=O.O=N/C(O)=C(\O)Cl: 115 ± 3, 195 ± 3
- CC(C)=C(Cl)N(S)CO → C=O.CC(C)=C(Cl)NS: 91 ± 3, 216 ± 3
- OCC/N=C(/O)CO → C=NC(O)CO.C=O: 133 ± 2, 259 ± 2
- C/C=C(/CO)C(N)=O → C/C=C/C(N)=O.C=O: 85 ± 2, 321 ± 9
- N#Cc1[nH]cc(O)c1CO → C=O.N#Cc1cc(O)c[nH]1: 98 ± 3, 379 ± 3